Computed reactions and barriers (gas phase, electronic energies; closed-shell steps only; ±2 kJ/mol)

CC(C)[C:1]#CC1=C[NH:2]1 → CC(C)[CH:1]=C=C1C=[N:2]1 ([1,5] hydrogen shift): broken N2–H3; formed C1–H3; activation energy 272 kJ/mol, reaction energy -74 kJ/mol